Isomers, calculated energies in kcal/mol (gas phase, no zero-point energy; best shapes found; ±0.6 kcal/mol)

isomer,energy
CCC(C)(N)OCN,0
CC(C)C(N)OCN,1
CC(C)(N)COCN,3
CC(CN)COCN,10
CC(C)([NH3+])[CH-]OCN,68

isomer,energy
C=NC[C@H]1C[C@@H](Cl)C(C)=C1C,0
C=C1[C@@H]2C[C@@H](Cl)[C@@]1(C)N(C)C2,6
C=C[C@@]1(C)[C@H](Cl)CC=CN1C,8

isomer,energy
CC(C=O)CO,0
C=CC(O)OC,16
CO/C=C/CO,20
COC/C=C/O,21
COCC1CO1,35

isomer,energy
N=C1CSCC1(O)F,0
C=C(N)C(O)(F)C=S,19
C=C(N)[C@@]1(F)O[C@@H]1S,33